Computed reactions, easiest found (electronic energies, gas phase; relative to separate molecules)

Reactant: OC1CS[SiH2]1.OSc1cc(=S)oo1
Product: OC(CS)[SiH2]OSc1cc(=S)oo1
Barrier: 1.00 ± 0.04 eV
Reaction energy: -1.18 ± 0.04 eV

Reactant: Sc1cnc[nH]1
Product: SC1=NCN=C1
Barrier: 2.27 ± 0.02 eV
Reaction energy: 0.58 ± 0.02 eV

Reactant: Sc1cnc[nH]1
Product: SC1C=NC=N1
Barrier: 2.38 ± 0.02 eV
Reaction energy: 0.84 ± 0.02 eV

Reactant: Sc1cnc[nH]1
Product: [SH2+]c1c[n-]cn1
Barrier: 2.72 ± 0.02 eV
Reaction energy: 2.25 ± 0.02 eV

Reactant: Sc1cnc[nH]1
Product: [S-]C1=CN=C[NH2+]1
Barrier: 2.77 ± 0.02 eV
Reaction energy: 1.85 ± 0.02 eV